Computed reactions and their energies (gas phase, electronic energies; reactants and products apart; closed-shell steps only; machine-learned potential, ±3 kJ/mol)

Reactions of C=C(Cl)C(=C)CCOC

| product | reaction energy (kJ/mol) | kind |
|---|---|---|
| C=CC(=C)C(=C)Cl.CO | 70 | loss of methanol |
| C#CC(=C)CCOC.Cl | 129 | loss of hydrogen chloride |
| C=C1CCOCC1(C)Cl | -97 |  |
| C=C1CCCC1(Cl)OC | -81 |  |
| C=C(Cl)C(=C)C(C)OC | -9 |  |
| C=C(Cl)/C(=C/C)CCO | -46 |  |

---

Reactions of C/N=C(\F)OC.C1=C2CCC2N1

| product | reaction energy (kJ/mol) | kind |
|---|---|---|
| C=N[C@](F)(OC)[C@@H]1N[C@H]2CC[C@H]21 | -173 | addition |

---

Reactions of C=C1COC1N.N=C/C(O)=C\F

| product | reaction energy (kJ/mol) | kind |
|---|---|---|
| N=CC(=O)[C@H](F)C[C@H]1CO[C@H]1N | -156 | addition |
| C[C@]1(/N=C\C(O)=C/F)CO[C@@H]1N | -87 | addition |

---

Reactions of CCN(C)CSN

| product | reaction energy (kJ/mol) | kind |
|---|---|---|
| CCN(C)C=S.N | -49 | loss of ammonia |
| CCCN(C)SN | -9 |  |

---

Reactions of C=NCSCF.CC(O)(O)C=N

| product | reaction energy (kJ/mol) | kind |
|---|---|---|
| CC(O)(C=N)OCNCSCF | -57 | addition |
| CC(O)(O)/C=N/CNCSCF | -73 | addition |

---

Reactions of CNC(=S)N=O.ClC1=C2SC12

| product | reaction energy (kJ/mol) | kind |
|---|---|---|
| C/[NH+]=C1\SC2(SC=C2Cl)N1[O-] | -290 |  |
| O=NC(=S)NCC1SC=C1Cl | -342 |  |